Computed reactions, easiest found (gas phase, electronic energies; reactants and products apart; closed-shell steps only; machine-learned potential)

reactant: C=NOOC.OC1=C2CC12O
product: COON1CC12CC(O)=C2O
barrier: 20 ± 3 kJ/mol
reaction energy: -199 ± 3 kJ/mol

reactant: C=NOOC.OC1=C2CC12O
product: C=[N+]([O-])C1(OC)CC(O)=C1O
barrier: 42 ± 3 kJ/mol
reaction energy: -467 ± 3 kJ/mol

reactant: C=NOOC.OC1=C2CC12O
product: COONC[C@@]1(O)C2=C[C@]21O
barrier: 94 ± 3 kJ/mol
reaction energy: -67 ± 3 kJ/mol

* * *

reactant: C=C(N)CC(=O)O
product: C=C(C)N.O=C=O
barrier: 111 ± 2 kJ/mol
reaction energy: -20 ± 2 kJ/mol

reactant: C=C(N)CC(=O)O
product: C=C([CH2-])[NH3+].O=C=O
barrier: 223 ± 2 kJ/mol
reaction energy: 249 ± 2 kJ/mol

reactant: C=C(N)CC(=O)O
product: N=C1CC(O)(O)C1
barrier: 270 ± 2 kJ/mol
reaction energy: 119 ± 2 kJ/mol

reactant: C=C(N)CC(=O)O
product: C=C1CC(O)(O)N1
barrier: 271 ± 2 kJ/mol
reaction energy: 123 ± 2 kJ/mol

reactant: C=C(N)CC(=O)O
product: C=C1CC(=O)N1.O
barrier: 293 ± 2 kJ/mol
reaction energy: 108 ± 2 kJ/mol

* * *

reactant: CC(O)SC(C)(C)NN
product: CC(C)(S)NN.CC=O
barrier: 218 ± 3 kJ/mol
reaction energy: 48 ± 3 kJ/mol

reactant: CC(O)SC(C)(C)NN
product: CC(O)[NH+](N)C(C)(C)[S-]
barrier: 234 ± 3 kJ/mol
reaction energy: 50 ± 3 kJ/mol

* * *

reactant: C=C(C)C1(N)C=COP1
product: C=C(C)c1ccop1.N
barrier: 185 ± 3 kJ/mol
reaction energy: -51 ± 3 kJ/mol

* * *

reactant: CC[C@@H]1C(=O)C=N[C@@H]1C
product: C=C.CC1C=C(O)C=N1
barrier: 248 ± 3 kJ/mol
reaction energy: 142 ± 3 kJ/mol

reactant: CC[C@@H]1C(=O)C=N[C@@H]1C
product: C=C/N=C\C(O)=C\CC
barrier: 301 ± 3 kJ/mol
reaction energy: 116 ± 3 kJ/mol

reactant: CC[C@@H]1C(=O)C=N[C@@H]1C
product: C/C=C/C(=O)C/N=C/C
barrier: 362 ± 3 kJ/mol
reaction energy: 70 ± 3 kJ/mol

reactant: CC[C@@H]1C(=O)C=N[C@@H]1C
product: CCC/C(C)=N\C=C=O
barrier: 393 ± 3 kJ/mol
reaction energy: 94 ± 3 kJ/mol

reactant: CC[C@@H]1C(=O)C=N[C@@H]1C
product: CCC1C(O)=CN=C1C
barrier: 402 ± 3 kJ/mol
reaction energy: 31 ± 3 kJ/mol

* * *

reactant: C=CC1(O)C=C1Br
product: C=C/C(O)=C\[C]Br
barrier: 93 ± 2 kJ/mol
reaction energy: 48 ± 2 kJ/mol

reactant: C=CC1(O)C=C1Br
product: C=CC(=O)C(=C)Br
barrier: 98 ± 2 kJ/mol
reaction energy: -170 ± 2 kJ/mol

reactant: C=CC1(O)C=C1Br
product: C=C/C(O)=C/[C]Br
barrier: 105 ± 2 kJ/mol
reaction energy: 10 ± 2 kJ/mol

reactant: C=CC1(O)C=C1Br
product: C#CC(O)(Br)C=C
barrier: 130 ± 9 kJ/mol
reaction energy: -54 ± 2 kJ/mol

reactant: C=CC1(O)C=C1Br
product: C=CC1=C(Br)C1O
barrier: 228 ± 2 kJ/mol
reaction energy: -16 ± 2 kJ/mol

* * *

reactant: C=C(N)C(N)ON
product: C=C(N)C=N.NO
barrier: 228 ± 3 kJ/mol
reaction energy: 69 ± 2 kJ/mol

reactant: C=C(N)C(N)ON
product: CC(=N)C(N)ON
barrier: 283 ± 2 kJ/mol
reaction energy: -11 ± 2 kJ/mol

* * *

reactant: C/C=C1/C[C@@H](C)N[C@H](O)O1
product: CCC(=O)CC(C)NC=O
barrier: 113 ± 3 kJ/mol
reaction energy: -80 ± 3 kJ/mol

reactant: C/C=C1/C[C@@H](C)N[C@H](O)O1
product: C/C=C(\O)CC(C)NC=O
barrier: 145 ± 3 kJ/mol
reaction energy: -38 ± 3 kJ/mol

reactant: C/C=C1/C[C@@H](C)N[C@H](O)O1
product: CCC(=O)CC(C)/N=C/O
barrier: 176 ± 3 kJ/mol
reaction energy: -35 ± 3 kJ/mol

reactant: C/C=C1/C[C@@H](C)N[C@H](O)O1
product: C/C=C1/CC(C)N=CO1.O
barrier: 201 ± 3 kJ/mol
reaction energy: 32 ± 3 kJ/mol

reactant: C/C=C1/C[C@@H](C)N[C@H](O)O1
product: C/C=C(/CC(C)N)OC=O
barrier: 210 ± 3 kJ/mol
reaction energy: 1 ± 3 kJ/mol

reactant: C/C=C1/C[C@@H](C)N[C@H](O)O1
product: C/C=N\C(O)O/C(C)=C\C
barrier: 461 ± 3 kJ/mol
reaction energy: 80 ± 3 kJ/mol